Computed reactions, easiest found (gas phase, electronic energies; products apart; closed-shell steps only; from a machine-learned potential)

reaction, reaction energy, barrier (kJ/mol)
CN/N=C(/N)C=S -> C/N=N/C(N)=C\S | 10 ± 2 | 50 ± 2
CN/N=C(/N)C=S -> CNNC(=N)C=S | 10 ± 2 | 205 ± 2
CC=C(CN)CN -> C=CC(=C)CN.N | 52 ± 2 | 233 ± 2
CC=C(CN)CN -> CCC1(CN)CN1 | 33 ± 2 | 328 ± 2
CC=C(CN)CN -> C/C=C/CN.C=N | 96 ± 2 | 334 ± 9
CC=C(CN)CN -> C/C=C\CN.C=N | 102 ± 2 | 439 ± 2
CC[C@]12NC[C@@]1(C)OPN2 -> CCC1=NPOC1(C)CN | -46 ± 3 | 189 ± 3
CC[C@]12NC[C@@]1(C)OPN2 -> C/C=C1\NCC1(C)OPN | 59 ± 3 | 246 ± 3
CC[C@]12NC[C@@]1(C)OPN2 -> C/C=C1/NPOC1(C)CN | -4 ± 3 | 254 ± 3
CC[C@]12NC[C@@]1(C)OPN2 -> CCC1=NCC1(C)OPN | 47 ± 3 | 271 ± 3
CC[C@]12NC[C@@]1(C)OPN2 -> C=C1CNC1(CC)NPO | 69 ± 3 | 294 ± 3
CC[C@]12NC[C@@]1(C)OPN2 -> CCC1(NPO)NC=C1C | 55 ± 3 | 301 ± 3
CC[C@]12NC[C@@]1(C)OPN2 -> CC[C@@]12NPO[C@]1(C)N2C | 47 ± 3 | 443 ± 9
C[C@]12CCC=C[C@@]1(Cl)S2 -> CC1(S)CC=CC=C1Cl | 2 ± 3 | 138 ± 3
C[C@]12CCC=C[C@@]1(Cl)S2 -> CC1(Cl)CCC=CC1=S | -24 ± 3 | 173 ± 3
C[C@]12CCC=C[C@@]1(Cl)S2 -> C=C1CCC=CC1(S)Cl | 30 ± 3 | 239 ± 3
C[C@]12CCC=C[C@@]1(Cl)S2 -> CC(=S)C1(Cl)C=CCC1 | 19 ± 3 | 243 ± 3
C[C@]12CCC=C[C@@]1(Cl)S2 -> CC1(S)CCC=C=C1Cl | 190 ± 3 | 389 ± 3